Loss of methylamine, calculated barrier and reaction energy (electronic energies, gas phase; products apart; closed-shell steps only; machine-learned potential, ±0.02 eV)

barrier, reaction energy in eV
- C#CC[C@@](C)(N)[C@@H](O)NC → C#CCC(C)(N)C=O.CN: 1.47, 0.65
- CNCCOC(C)[SiH3] → C=COC(C)[SiH3].CN: 3.17, 0.69
- CNN(CCl)CSN → CN.NS/C=N/CCl: 2.87, -0.18
- CCC(O)(CO)NC → CCC(=O)CO.CN: 1.48, 0.40
- CNCC(C)C[SiH3] → C=C(C)C[SiH3].CN: 3.19, 0.73
- CNC(C)(CN)C(=O)S → C=C(CN)C(=O)S.CN: 3.11, 0.96
- C=C(O)C(O)NC → C=C(O)C=O.CN: 1.62, 0.35
- CNC(C)(F)N(C)C → C=C(F)N(C)C.CN: 3.28, 1.14